Calculated reactions (electronic energies, gas phase; machine-learned potential, ±0.7 kcal/mol)

C/C(O)=C1/CCN=[C:1]=C1[OH:2] → C/C(O)=C1/CCN=[CH:1]C1=[O:2] ([1,3] hydrogen shift): broken O2-H3; formed C1-H3; barrier 23 kcal/mol

C/[C:1](O)=C1/CCN=[C:2]=[C:3]1[OH:4] → C[CH:1](O)C(CC[N+]#[C-:2])=[C:3]=[O:4] (rearrangement): broken C2-C3, O4-H5; formed C1-H5; barrier 54 kcal/mol

OC1=[C:2]=NCC/C1=C(\O)[CH3:1] → OC1=C(C(O)=[CH2:1])CCN=[CH:2]1 ([1,5] hydrogen shift): broken C1-H3; formed C2-H3; barrier 56 kcal/mol

C/C(O)=[C:1]1/CCN=C=[C:2]1[OH:3] → C/C(O)=[CH:1]/CCN=C=[C:2]=[O:3] (rearrangement): broken C1-C2, O3-H4; formed C1-H4; barrier 65 kcal/mol

OC1=C=NCC/C1=[C:2](/[CH3:1])[OH:3] → OC1=C=NCCC1=[C:2]=[O:3].[CH4:1] (loss of methane): broken C1-C2, O3-H4; formed C1-H4; barrier 89 kcal/mol

* * *

C[CH:1]1[O:2]C=C[NH:3][O:4]1 → C(C=[NH:3])=[O:2].C[CH:1]=[O:4] (retro-[4+2] cycloaddition): broken C1-O2, N3-O4; barrier 19 kcal/mol

* * *

N=[C:1]1[O:2][C:3]1=O → O=[C:3]=[O:2].[NH+]#[C-:1] (retro-[2+1] cycloaddition): broken C1-O2, C1-C3; barrier 4 kcal/mol

N=[C:1]1[O:2][C:3]1=O → N=[C:1]=[O:2].[O+]#[C-:3] (retro-[2+1] cycloaddition): broken C1-C3, O2-C3; barrier 4 kcal/mol

* * *

N#CC1=C[C@@H:1](O)[C@@H:2]1C#CF → N#CC(/C=[CH:1]/O)=[CH:2]\C#CF (ring opening): broken C1-C2; barrier 21 kcal/mol

N#CC1=C[C@@H:1]([OH:2])[C@@H:3]1C#[C:4]F → N#C/C(=C/[CH:1]=[O:2])[CH:3]=C=[CH:4]F (rearrangement): broken C1-C3, O2-H5; formed C4-H5; barrier 59 kcal/mol

N#CC1=C[C@@H:1]([OH:2])[C@@H:3]1C#CF → N#C/C(=C/[CH:1]=[O:2])[CH2:3]C#CF (rearrangement): broken C1-C3, O2-H4; formed C3-H4; barrier 77 kcal/mol

N#CC1=C[C@@H:1]([OH:2])[C@@H:3]1C#CF → N#CC1=[C:3](C#CF)[CH:1]=C1.[OH2:2] (loss of water): broken C1-O2, C3-H4; formed O2-H4; barrier 77 kcal/mol